Calculated barriers for different R in [R]C1CO1 with cyanide (gas phase, electronic energies; relative to the pair in contact; lowest routes found; machine-learned potential, ±2 kJ/mol)

R = methoxycarbonyl: COC(=O)C1CO1.[C-]#N → COC(=O)C([O-])CC#N

barrier, kJ/mol
CS(=O)C1CO1.[C-]#N → CS(=O)C([O-])CC#N: 59
N#CC1CO1.[C-]#N → N#CCC([O-])C#N: 60
C1CO1.[C-]#N → N#CCC[O-]: 61
O=CC1CO1.[C-]#N → N#CCC([O-])C=O: 61
COC(=O)C1CO1.[C-]#N → COC(=O)C([O-])CC#N: 66